[1,3] hydrogen shift, calculated (electronic energies, gas phase; closed-shell steps only; from a machine-learned potential, ±3 kJ/mol)

(barrier, reaction energy; kJ/mol)
CS(=O)(=O)CS(N)(=O)=O → CS(=O)(=O)C=S(N)(=O)O: 250, 125
NS(=O)(=O)C[SiH3] → NS(=O)(O)=C[SiH3]: 263, 166
CCC1=C(F)C(S)NCN1 → CCC1=C(F)C([S-])[NH2+]CN1: 132, 92
CC(=O)OCS(N)(=O)=O → CC(=O)OC=S(N)(=O)O: 285, 208
NS(=O)(=O)CC(=O)O → N=S(=O)(O)CC(=O)O: 204, 99
NS(=O)(=O)CCC(=O)O → N=S(=O)(O)CCC(=O)O: 198, 105
C[C@@H]1N[C@@H](C(=O)F)[SiH2]1 → CC1N/C(=C(/O)F)[SiH2]1: 317, 105
CC[C@@](C)(Cl)[C@H](N)CO → CC[C@@](C)(Cl)[C@H]([NH3+])[CH-]O: 322, 304
CCCS(N)(=O)=O → CCC=S(N)(=O)O: 296, 208
CC(C)(O)CCC=S → CC(C)(O)C/C=C/S: 252, 2